Easiest reactions found, calculated (gas phase, electronic energies; reactants and products apart; closed-shell steps only)

CC[C@H]1CN2C[C@]2(C)O1
* CCC1C=NC(C)(C)O1, barrier 61.6 ± 0.7 kcal/mol, energy change -23.0 ± 0.6 kcal/mol
* CCC1CN=C(C)CO1, barrier 66.8 ± 2.1 kcal/mol, energy change -15.9 ± 0.6 kcal/mol
* C=C1CNCC(CC)O1, barrier 67.7 ± 0.6 kcal/mol, energy change -6.3 ± 0.6 kcal/mol
* C=C1CN1CC(O)CC, barrier 73.1 ± 0.6 kcal/mol, energy change 22.9 ± 0.6 kcal/mol

* * *

C#C[C@H](OC)[C@H](C)O
* C=C=CC(C)O.C=O, barrier 50.1 ± 0.4 kcal/mol, energy change 10.9 ± 0.3 kcal/mol
* C#CCOC.CC=O, barrier 92.8 ± 0.3 kcal/mol, energy change 19.0 ± 0.3 kcal/mol

* * *

O=C=CBr.O=CO
* O=CO/C(O)=C\Br, barrier 9.7 ± 0.5 kcal/mol, energy change -11.7 ± 0.5 kcal/mol
* O=COC(=O)CBr, barrier 10.8 ± 0.5 kcal/mol, energy change -27.0 ± 0.5 kcal/mol
* O=C1O[C@H](O)[C@H]1Br, barrier 32.1 ± 0.5 kcal/mol, energy change -19.0 ± 0.5 kcal/mol
* O=CO/C(O)=C/Br, barrier 38.5 ± 0.5 kcal/mol, energy change -12.3 ± 0.5 kcal/mol